Calculated barriers for different R in [R]C=C=O with furan ([4+2] cycloaddition) (gas phase, no zero-point energy; relative to separate molecules; lowest routes found; from a machine-learned potential, ±2 kJ/mol)

R = methylsulfinyl: CS(=O)C=C=O.c1ccoc1 → CS(=O)C1C(=O)C2C=CC1O2

R,barrier relative to R = H / kJ/mol,reaction energy / kJ/mol
cyclobutyl,-7,-62
H,0,-54
allyl,-17,-65
trifluoromethyl,-15,-57
methylsulfinyl,-25,-64
(R = H: 146 kJ/mol)